Computed reactions and their energies (gas phase, electronic energies; products apart, ions in contact; closed-shell steps only; machine-learned potential)

reaction, reaction energy (kJ/mol)
C=NC[C@H]1S[C@H](C)N1C -> C=NCC([S-])/[N+](C)=C\C | +63 ± 3
C=C=C1[C@H](C)C[C@]1(C)F -> C=CCC(C)(F)C#CC | -6 ± 3
C=C=C1[C@H](C)C[C@]1(C)F -> C=C(F)CC(C)C#CC | -11 ± 3
C=C=C1[C@H](C)C[C@]1(C)F -> C=C=C1C(=C)CC1C.F | +71 ± 3
C=C=C1[C@H](C)C[C@]1(C)F -> C#CC1=C(C)CC1C.F | +60 ± 3
Cc1ccc(CC(=O)OO[N+](=O)[O-])cc1 -> Cc1ccc(C=C=O)cc1.O=[N+]([O-])OO | +143 ± 4
C=CCC(=O)OO[N+](=O)[O-] -> O=C1CC2CON(OO1)O2 | -8 ± 3
C=CCC(=O)OO[N+](=O)[O-] -> C=CC=C=O.O=[N+]([O-])OO | +137 ± 3
O=C(CCc1ccccc1)OO[N+](=O)[O-] -> O=C=CCc1ccccc1.O=[N+]([O-])OO | +159 ± 4
CN(C)CC(=O)OO[N+](=O)[O-] -> CN(C)CC(=O)O[N+](=O)O[O-] | +201 ± 3
CN(C)CC(=O)OO[N+](=O)[O-] -> C[N+](C)([O-])CC(=O)OON=O | +67 ± 3
CC(=O)NCC(=O)OO[N+](=O)[O-] -> C=[NH+]C(C)=O.O=C=O.O=[N+]([O-])[O-] | +35 ± 9
CC#CCC(=O)OO[N+](=O)[O-] -> CC#CC=C=O.O=[N+]([O-])OO | +138 ± 3